Reactions found by calculation (electronic energies, gas phase; reactants and products apart; machine-learned potential)

C[CH:1]([N:2]=S)[SiH2:3]CN>>C/[CH:1]=[N+:2](\[S-])[SiH2:3]CN
broken C1–Si3; formed N2–Si3
reaction energy -127 ± 9 kJ/mol, barrier 34 ± 9 kJ/mol

CC([SiH2][CH2:3][NH2:4])[N:1]=[S:2]>>CC([SiH2][CH:3]=[NH:4])[NH:1][SH:2]
broken C3–H5, N4–H6; formed N1–H6, S2–H5
reaction energy -38 ± 9 kJ/mol, barrier 120 ± 9 kJ/mol

CC([SiH2]C[NH2:3])[N:1]=[S:2]>>CC1[SiH2]C[NH:3][S:2][NH:1]1
broken N3–H4; formed N1–H4, S2–N3
reaction energy -81 ± 9 kJ/mol, barrier 132 ± 9 kJ/mol

C[CH:1](N=[S:2])[SiH2]CN>>C/[C:1](=N/[SH:2])[SiH2]CN
broken C1–H3; formed S2–H3
reaction energy -65 ± 9 kJ/mol, barrier 184 ± 9 kJ/mol

CO[c:2]1cc[c:1](C2=CC2)cc1.[CH2:3]=[PH:4]>>CO[C@@:2]12C=C[C@@:1](C3=CC3)(C=C1)[CH2:3][PH:4]2
formed C1–C3, C2–P4
reaction energy +10 ± 4 kJ/mol, barrier 85 ± 4 kJ/mol

COc1c[cH:2]c(C2=CC2)c[cH:1]1.[CH2:3]=[PH:4]>>COC1=C[C@H:2]2C(C3=CC3)=C[C@@H:1]1[CH2:3][PH:4]2
formed C1–C3, C2–P4
reaction energy -36 ± 4 kJ/mol, barrier 86 ± 4 kJ/mol

CC(C=[CH2:4])=[CH2:3].O=C(O)[C:2]1=[CH:1]C1>>CC1=C[CH2:4][C@:2]2(C(=O)O)C[C@@H:1]2[CH2:3]1
formed C1–C3, C2–C4
reaction energy -316 ± 2 kJ/mol, barrier 34 ± 2 kJ/mol

CC(C=[CH2:4])=[CH2:3].O=C(O)[C:2]1=[CH:1]C1>>CC1=C[CH2:4][C@@H:1]2C[C@:2]2(C(=O)O)[CH2:3]1
formed C1–C4, C2–C3
reaction energy -316 ± 2 kJ/mol, barrier 44 ± 2 kJ/mol

C1=C(C(=[O:1])[OH:2])C1.C=C(C)[CH:3]=[CH2:4]>>C=C(C)[CH:3]([O:1]C(C1=CC1)=[O:2])[CH3:4]
broken O2–H5; formed O1–C3, H5–C4
reaction energy -59 ± 2 kJ/mol, barrier 140 ± 2 kJ/mol

CC(C=[CH2:4])=[CH2:3].O[C:1](C1=CC1)=[O:2]>>CC1=C[CH2:4][O:2][C:1](O)(C2=CC2)[CH2:3]1
formed C1–C3, O2–C4
reaction energy -40 ± 2 kJ/mol, barrier 153 ± 2 kJ/mol

CC(C=[CH2:4])=[CH2:3].O[C:1](C1=CC1)=[O:2]>>CC1=C[CH2:4][C:1](O)(C2=CC2)[O:2][CH2:3]1
formed C1–C4, O2–C3
reaction energy -40 ± 2 kJ/mol, barrier 170 ± 2 kJ/mol

C#CC[C:2]1=[CH:1]C1.O[N+](=[O:3])[O-:4]>>C#CC[C@@:2]12C[C@@H:1]1[O:3]N(O)[O:4]2
formed C1–O3, C2–O4
reaction energy -129 ± 3 kJ/mol, barrier 88 ± 3 kJ/mol

C1=C(C[C:1]#[CH:2])C1.O[N+](=[O:3])[O-:4]>>ON1[O:3][C:1](CC2=CC2)=[CH:2][O:4]1
formed C1–O3, C2–O4
reaction energy -89 ± 3 kJ/mol, barrier 134 ± 3 kJ/mol

C#C[CH2:2]C1=[CH:1]C1.O[N+](=[O:3])[O-:4]>>C#C/[CH:2]=C1/C[CH:1]1[O:3]N(O)[OH:4]
broken C2–H5; formed C1–O3, H5–O4
reaction energy -53 ± 3 kJ/mol, barrier 198 ± 9 kJ/mol

CC(/C(C)=N\[CH2:2]C(C)S)=[NH:1]>>CC(/N=[CH:2]/C(C)S)=C(\C)[NH2:1]
broken C2–H3; formed N1–H3
reaction energy -18 ± 3 kJ/mol, barrier 141 ± 3 kJ/mol

CC(=N)/[C:1](C)=N\[CH2:2][CH:3](C)[SH:4]>>CC(=N)[CH:1](C)N=[CH2:2].C[CH:3]=[S:4]
broken C2–C3, S4–H5; formed C1–H5
reaction energy +110 ± 3 kJ/mol, barrier 201 ± 3 kJ/mol

CC(S)[CH2:4]/N=[C:3](/C)[C:1](C)=[NH:2]>>C[C@@H](S)/[CH:4]=N\[C@:3]1(C)[C@@H:1](C)[NH:2]1
broken C4–H5; formed C1–H5, N2–C3
reaction energy +70 ± 3 kJ/mol, barrier 255 ± 3 kJ/mol

C/C(=N/CC(C)S)C([CH3:1])=[NH:2]>>C/C(=N/CC(C)S)C(=[CH2:1])[NH2:2]
broken C1–H3; formed N2–H3
reaction energy +11 ± 3 kJ/mol, barrier 286 ± 3 kJ/mol

C/C(=N/[CH2:3]C(C)S)[C:2](=N)[CH3:1]>>CC(/N=[CH:3]/C(C)S)=[C:2]=N.[CH4:1]
broken C1–C2, C3–H4; formed C1–H4
reaction energy +128 ± 3 kJ/mol, barrier 359 ± 3 kJ/mol

CO[C:1]1(NBr)[CH2:2][CH2:3][O:4]1>>CO[C:1](NBr)=[CH2:2].[CH2:3]=[O:4]
broken C1–O4, C2–C3
reaction energy +81 ± 2 kJ/mol, barrier 174 ± 2 kJ/mol

CO[C:1]1([NH:2][Br:3])OC[CH2:4]1>>CO[C:1]1([Br:3])OC[CH2:4][NH:2]1
broken C1–C4, N2–Br3; formed C1–Br3, N2–C4
reaction energy -148 ± 2 kJ/mol, barrier 176 ± 2 kJ/mol

CO[C:1]1([NH:2]Br)CC[O:3]1>>CO/[C:1](CC[OH:3])=[N:2]\Br
broken C1–O3, N2–H4; formed O3–H4
reaction energy -59 ± 2 kJ/mol, barrier 190 ± 2 kJ/mol

CO[C:1]1([NH:2]Br)CC[O:3]1>>CO/[C:1](CC[OH:3])=[N:2]/Br
broken C1–O3, N2–H4; formed O3–H4
reaction energy -63 ± 2 kJ/mol, barrier 205 ± 2 kJ/mol

C[O:1][C:2]1([NH:3]Br)CCO1>>Br/[N:3]=[C:2]1\CCO1.C[OH:1]
broken O1–C2, N3–H4; formed O1–H4
reaction energy +49 ± 2 kJ/mol, barrier 221 ± 2 kJ/mol

CO[C:1]1(NBr)[CH2:2][CH2:3][O:4]1>>CO[C:1](NBr)=[O:4].[CH2:2]=[CH2:3]
broken C1–C2, C3–O4
reaction energy -33 ± 2 kJ/mol, barrier 232 ± 2 kJ/mol

N=NC1=C(F)[O:1][CH:2]2[NH:3][N:4]12>>N=N/C(C(F)=[O:1])=[N:4]/[CH:2]=[NH:3]
broken O1–C2, N3–N4
reaction energy -195 ± 3 kJ/mol, barrier 68 ± 9 kJ/mol

FC1=[C:3]([N:2]=[NH:1])[N:4]2NC2O1>>FC1=[C-:3][NH+:4]2NC2O1.[N:1]#[N:2]
broken N1–H5, N2–C3; formed N4–H5
reaction energy -4 ± 3 kJ/mol, barrier 177 ± 3 kJ/mol

N=NC1=[C:1](F)O[CH:2]2[NH:3][N:4]12>>N=NC1=[N:4][N:3]=[CH:2]O[CH:1]1F
broken C2–N4, N3–H5; formed C1–H5
reaction energy -115 ± 3 kJ/mol, barrier 181 ± 3 kJ/mol

N=NC1=[C:1](F)O[CH:2]2[NH:3][N:4]12>>N=NC1=[N:4][C:2](=[NH:3])O[CH:1]1F
broken C2–H5, N3–N4; formed C1–H5
reaction energy -220 ± 3 kJ/mol, barrier 227 ± 4 kJ/mol

O[CH2:2]C1=[CH:1]C1.c1c[cH:3][cH:4]o1>>O/[CH:2]=C1/C[C@@H:1]1[C@@H:3]1C=CO[CH2:4]1
broken C2–H5; formed C1–C3, H5–C4
reaction energy -111 ± 2 kJ/mol, barrier 163 ± 2 kJ/mol

C1=C(C[OH:1])C1.c1c[cH:2][cH:3]o1>>C1=C[CH2:2][CH:3]([O:1]CC2=CC2)O1
broken O1–H4; formed O1–C3, H4–C2
reaction energy -22 ± 2 kJ/mol, barrier 239 ± 2 kJ/mol

CC(CO)[NH:1]O.ONCC=[C:2]=S>>CC(CO)[NH+:1](O)/[C:2]([S-])=C/CNO
formed N1–C2
reaction energy -68 ± 4 kJ/mol, barrier 35 ± 4 kJ/mol

CC(C[OH:1])NO.ONC[CH:2]=[C:3]=S>>CC(C[O:1][C:3](=S)[CH2:2]CNO)NO
broken O1–H4; formed O1–C3, H4–C2
reaction energy -130 ± 4 kJ/mol, barrier 185 ± 4 kJ/mol

C(C=[CH2:4])=[CH2:3].OC[C:2]1=[CH:1]C1>>OC[C@@:2]12C[C@@H:1]1[CH2:3]C=C[CH2:4]2
formed C1–C3, C2–C4
reaction energy -296 ± 2 kJ/mol, barrier 52 ± 2 kJ/mol

C(C=[CH2:3])=[CH2:2].C1=C(C[OH:1])C1>>C1=C(C[O:1][CH2:3]/C=C\[CH3:2])C1
broken O1–H4; formed O1–C3, H4–C2
reaction energy -50 ± 2 kJ/mol, barrier 223 ± 2 kJ/mol

C(C=[CH2:3])=[CH2:2].OCC1=C[CH2:1]1>>OCC1=C[CH:1]1[CH2:3]/C=C\[CH3:2]
broken C1–H4; formed C1–C3, H4–C2
reaction energy -96 ± 2 kJ/mol, barrier 233 ± 2 kJ/mol

C1=C(C[OH:1])C1.C=C[CH:2]=[CH2:3]>>C=C[CH2:2][CH2:3][O:1]CC1=CC1
broken O1–H4; formed O1–C3, H4–C2
reaction energy -48 ± 2 kJ/mol, barrier 235 ± 2 kJ/mol

CC[C@@H]1OC(F)=N[C@@:1]1([SH:2])[Cl:3]>>CCC1OC(F)=N[C:1]1=[S:2].[ClH:3]
broken C1–Cl3, S2–H4; formed Cl3–H4
reaction energy +10 ± 3 kJ/mol, barrier 122 ± 3 kJ/mol

CC[C@@H]1OC(F)=[N:1][C@]1(Cl)[SH:2]>>CC[C@@H]1OC(F)=[NH+:1][C@]1(Cl)[S-:2]
broken S2–H3; formed N1–H3
reaction energy +86 ± 3 kJ/mol, barrier 142 ± 3 kJ/mol

CC[C@@H:1]1[O:2]C(F)=N[C@:3]1(Cl)[SH:4]>>CC[CH:1](/[C:3](Cl)=N/C(F)=[O:2])[SH:4]
broken C1–O2, C3–S4; formed C1–S4
reaction energy -44 ± 3 kJ/mol, barrier 181 ± 3 kJ/mol

C[CH2:1][C@H:2]1[C@](S)(Cl)[N:4]=C(F)[O:3]1>>C/[CH:1]=[CH:2]/C(S)(Cl)[NH:4]C(F)=[O:3]
broken C1–H5, C2–O3; formed N4–H5
reaction energy -36 ± 3 kJ/mol, barrier 291 ± 3 kJ/mol

CC[C@@H:1]1OC(F)=N[C@:2]1(Cl)[SH:3]>>CC[CH2:1]O/C(F)=N\[C:2](Cl)=[S:3]
broken C1–C2, S3–H4; formed C1–H4
reaction energy +48 ± 3 kJ/mol, barrier 328 ± 3 kJ/mol

C1=N[S:3][C:2]1=[S:1]>>c1n[s:3][s+:1][c-:2]1
broken C2–S3; formed S1–S3
reaction energy -30 ± 2 kJ/mol, barrier 79 ± 9 kJ/mol

S=[C:1]1[CH:2]=[N:3][S:4]1>>S=[C:1]=[S:4].[CH:2]#[N:3]
broken C1–C2, N3–S4
reaction energy -138 ± 2 kJ/mol, barrier 140 ± 9 kJ/mol

C1(=[S:1])[CH:2]=[N:3][S:4]1>>C([SH:1])([C:2]#[N:3])=[S:4]
broken C2–H5, N3–S4; formed S1–H5
reaction energy -107 ± 2 kJ/mol, barrier 155 ± 9 kJ/mol